Isomers by computed energy, kJ/mol (electronic energies, gas phase; best shapes found; ±3 kJ/mol)

isomer,energy
C=C1C(CC)=CNC(=O)C1F,0
C=C1C(CC)=CN=C(O)C1F,49
C=C1C(F)C(=O)NCC12CC2,62
CCC1=C2C[C@@H]1NC(=O)[C@@H]2F,248

isomer,energy
C/C=C1\NCC\C1=C/C,0
CC=C=C1CCNC1C,75
C/C=C1/CC=C1CCN,101
CC#C/C(=C\C)CCN,104
C=CC(=C=CC)CCN,119